Isomers by computed energy, kcal/mol (gas phase, electronic energies; best shapes found; machine-learned potential)

isomer,energy
N/N=C1\CCC(N)(N)C1,0.0
CC/C(CC(=N)N)=N\N,1.8 ± 0.6
C=C(CCC(=N)N)NN,12.7 ± 0.6

isomer,energy
C=CC1=C(C)ONCS1,0.0
C=C1ONCS/C1=C/C,6.0 ± 0.6
C=CC(=S)C(C)ON=C,8.7 ± 0.6
C=C/C(S)=C(\C)ON=C,9.8 ± 0.6
CC12CC=C1SCNO2,13.0 ± 0.6

isomer,energy
C=C1CCC(=O)/C1=N/CCC,0.0
C=C=C(/N=C/CC)C(=O)CC,23.0 ± 0.8
C#CC(/N=C/CC)=C(\O)CC,26.2 ± 0.8
C=C/C([N+]#CCC)=C(/[O-])CC,28.2 ± 0.8

isomer,energy
C[C@@H]1CC[C@]2(CCO2)[C@@H]1C,0.0
C=C(C)C(C)/C(C)=C/CO,9.5 ± 0.4
C=C(C)[C@@H](C)[C@]1(C)CCO1,14.0 ± 0.4
C=C(C)[C@@H](C)[C@]1(C)[CH-]C[OH+]1,101.3 ± 0.4

isomer,energy
C/N=C1\ON2CC2C1(C)C,0.0
C=C=NO/C(=N\C)C(C)C,17.1 ± 0.7
C=C[N-]OC(=[N+]=C)C(C)C,38.7 ± 2.1

isomer,energy
C[C@@H]1CC[C@]1(F)SCl,0.0
CC1CC[C-](F)[S+]1Cl,9.5 ± 0.6
CC1CC[S+](Cl)[C-]1F,9.7 ± 0.6

isomer,energy
CC1=CCSC1P,0.0
C[C@@H]1C=CS[C@@H]1P,2.1 ± 0.5
C=C1CCSC1P,4.0 ± 0.5
C=C(C)C(P)C=S,18.9 ± 0.5
C/C(=C\P)CC=S,19.5 ± 0.5
C[C@@]1(C=P)C[C@@H]1S,24.3 ± 0.5

isomer,energy
CC(CCl)C(=O)F,0.0
C=CC(F)(Cl)OC,32.0 ± 0.5
CO/C(F)=C/CCl,33.8 ± 0.5

isomer,energy
C/C=N/C(C=O)=C(\N)S,0.0
CC/N=C(/C=O)C(=N)S,11.9 ± 0.6
C/C=[NH+]/C(=C/[O-])C(=N)S,13.9 ± 0.6
C/C=N/C(C=O)=C(\[NH3+])[S-],14.6 ± 0.6

isomer,energy
C=C(C)C(N)(CF)OC,0.0
COC/C(C)=C(/N)CF,0.2 ± 0.6
COC1(CF)NC1(C)C,8.3 ± 0.6